Calculated reaction energies (electronic energies, gas phase; products apart; ±0.6 kcal/mol)

CO/C=C\SC(=O)CCN=O
  CO/C=C\SC1(O)CC=NO1   ΔE -10.4 kcal/mol
  CO/C=C\S/C([O-])=C/C[NH+]=O   ΔE 29.1 kcal/mol
  COCC=S.O=C=CCN=O   ΔE 40.5 kcal/mol
  C=CSC(=O)CCN=O.C=O   ΔE 14.4 kcal/mol

NC1PCCCS1
  C1=PCCCS1.N   ΔE 8.8 kcal/mol
  N/C=P\CCCS   ΔE 12.7 kcal/mol
  N/C=P/CCCS   ΔE 14.1 kcal/mol
  N=CPCCCS   ΔE 16.5 kcal/mol
  N=CSCCCP   ΔE 14.2 kcal/mol
  N=C[PH2]1CCCS1   ΔE 33.0 kcal/mol
  C=CCPC(N)S   ΔE 20.3 kcal/mol

C=C(C)C(=S)C(O)ON
  C=C(C)/C(S)=C/O.N=O   ΔE 30.9 kcal/mol
  C=C(C)C(=S)C=O.NO   ΔE 18.2 kcal/mol
  C=C(C)C(=S)C(=O)O.N   ΔE -44.3 kcal/mol
  CC(C)=C(S)C(=O)ON   ΔE -20.3 kcal/mol
  CC(C)=C1SNOC1O   ΔE -1.6 kcal/mol

C[C@@H]1C=C[C@@H]1Br
  C/C=C\C=C\Br   ΔE -8.8 kcal/mol